Computed reactions and their energies (electronic energies, gas phase; products apart, ions in contact; closed-shell steps only)

Start: O=C1CN1C#CCl

| product | reaction energy (kcal/mol) | kind |
|---|---|---|
| C=NC#CCl.[C-]#[O+] | -18.1 ± 0.5 | retro-[2+1] cycloaddition |
| O=C1CC(Cl)=C=N1 | -10.8 ± 2.1 | [1,3] shift of a group |
| O=C/C=N/C#CCl | -20.5 ± 0.5 |  |

* * *

Start: O=CC1=C(Cl)CCCS1

| product | reaction energy (kcal/mol) | kind |
|---|---|---|
| C=C.C=C(Cl)C(=S)C=O | +49.4 ± 0.6 | retro-[4+2] cycloaddition |
| O/C=C1/SCCC=C1Cl | +6.8 ± 0.6 | [1,5] hydrogen shift |
| C=CC/C(Cl)=C(\S)C=O | +19.9 ± 0.6 |  |
| C=CCC(Cl)C(=S)C=O | +23.8 ± 0.6 |  |
| Cl.O=CC1=C=CCCS1 | +53.3 ± 0.6 | loss of hydrogen chloride |
| CC1CSC(C=O)=C1Cl | +0.8 ± 0.6 |  |

* * *

Start: C#CCC#CN(O)CC

| product | reaction energy (kcal/mol) | kind |
|---|---|---|
| C#CCC=C=NO.C=C | +7.5 ± 0.6 | loss of ethylene |
| C#CCC(O)=C=NCC | -44.5 ± 0.6 | [1,3] shift of a group |
| C#C/C=C\[C]N(O)CC | -2.7 ± 0.7 | [1,2] hydrogen shift |
| C#CC=C=C=NCC.O | -25.7 ± 0.7 | loss of water |

* * *

Start: CBC(C)(COC)OC

| product | reaction energy (kcal/mol) | kind |
|---|---|---|
| COC[BH-](C)/C(C)=[O+]/C | +18.9 ± 0.6 | [1,2] shift of a group |
| C=[O+]C(C)([BH2-]C)COC | +46.6 ± 0.6 | [1,4] hydrogen shift |
| COCC(C)B(C)OC | -51.5 ± 0.6 |  |

* * *

Start: CO[C@@H](C)[C@@H](C)CSN

| product | reaction energy (kcal/mol) | kind |
|---|---|---|
| C=C(C)C(C)OC.NS | +23.1 ± 0.6 |  |
| C/C=C(/C)CSN.CO | +16.2 ± 0.6 | loss of methanol |
| CO[C@@H](C)[C@@H](CN)CS | -1.5 ± 0.6 |  |
| CC[C@H](C)[C@H](C)[O-].[NH2+]=S | +58.0 ± 2.1 |  |

* * *

Start: C[C@@]([SiH3])(CBr)[C@@H]1CCN1

| product | reaction energy (kcal/mol) | kind |
|---|---|---|
| C=C.CC([SiH3])(C=N)CBr | +11.1 ± 0.6 | retro-[2+2] cycloaddition |